Calculated reactions, lowest barriers found (gas phase, no zero-point energy; products apart; closed-shell steps only; machine-learned potential)

**CC[Si](C)(CC)CSC**
  CCC[Si](C)(CC)SC   reaction energy -69 ± 3 kJ/mol, Ea = 327 ± 3 kJ/mol
  CC.CC/[Si](C)=C/SC   reaction energy +199 ± 3 kJ/mol, Ea = 366 ± 3 kJ/mol  (loss of ethane)
  C.C=C[Si](C)(CC)CS   reaction energy +86 ± 3 kJ/mol, Ea = 372 ± 9 kJ/mol  (loss of methane)
  C/C=[Si](\C)CSC.CC   reaction energy +213 ± 3 kJ/mol, Ea = 395 ± 3 kJ/mol  (loss of ethane)
  C=C.CC[SiH](C)CSC   reaction energy +142 ± 3 kJ/mol, Ea = 399 ± 3 kJ/mol  (loss of ethylene)
  C.C/C=[Si](\CC)CSC   reaction energy +220 ± 3 kJ/mol, Ea = 402 ± 3 kJ/mol  (loss of methane)
  [CH2-][Si](CC)(CC)[S+](C)C   reaction energy +193 ± 3 kJ/mol, Ea = 408 ± 3 kJ/mol

---

**FCC1=CC(Cl)C1**
  C=C(/C=C/Cl)CF   reaction energy -35 ± 2 kJ/mol, Ea = 140 ± 2 kJ/mol  (ring opening)
  Cl.F/C=C1/C=CC1   reaction energy +82 ± 2 kJ/mol, Ea = 216 ± 2 kJ/mol  (loss of hydrogen chloride)
  C=C1C[C@H](Cl)[C@H]1F   reaction energy -17 ± 2 kJ/mol, Ea = 274 ± 2 kJ/mol  ([1,3] shift of a group)
  Cl.FCC1=CC=C1   reaction energy +227 ± 2 kJ/mol, Ea = 276 ± 2 kJ/mol  (loss of hydrogen chloride)
  C=C1C=C(Cl)C1.F   reaction energy +41 ± 2 kJ/mol, Ea = 319 ± 2 kJ/mol  (loss of hydrogen fluoride)
  FC[C@@H]1[C@@H]2[C@@H](Cl)[C@H]12   reaction energy +68 ± 2 kJ/mol, Ea = 354 ± 2 kJ/mol